Computed reactions and their energies (gas phase, no zero-point energy; products apart; from a machine-learned potential)

Reactions of C=C(CC=O)C(C)CO
1. C/C=C(/C)CC=O.C=O; reaction energy +20.0 ± 0.4 kcal/mol
2. C=C(C)C(C)CO.[C-]#[O+]; reaction energy +0.4 ± 0.4 kcal/mol
3. C=C(C)C(=C)CC=O.O; reaction energy +8.9 ± 0.4 kcal/mol
4. C[C@@H]1COC[C@H]1CC=O; reaction energy -5.4 ± 0.4 kcal/mol
5. C/C(CO)=C1\CCOC1; reaction energy +3.9 ± 0.4 kcal/mol
6. C[C@@H]1COC[C@@H]1CC=O; reaction energy -5.5 ± 0.4 kcal/mol
7. C=C(CC)CC=O.C=O; reaction energy +21.5 ± 0.4 kcal/mol
Reactions of CCC(Cl)/N=C(/CF)N=O
1. CC/C(Cl)=N\C(CF)=N/O; reaction energy -27.1 ± 2.1 kcal/mol
Reactions of CN(O)C#C/C=N\O
1. CN=C=C(O)/C=N\O; reaction energy -42.8 ± 0.6 kcal/mol
2. CN(O)C#C/C=[NH+]\[O-]; reaction energy +10.0 ± 0.6 kcal/mol
Reactions of CP(O)[C@@]1(C)C[C@H]1[C@H](O)Br
1. Br.CP(O)[C@@]1(C)C[C@H]1C=O; reaction energy +14.6 ± 0.7 kcal/mol
2. CP(O)C1(C)C/C1=C/Br.O; reaction energy +26.2 ± 0.7 kcal/mol